Isomers, calculated energies in kcal/mol (gas phase, no zero-point energy; best shapes found; machine-learned potential, ±0.6 kcal/mol)

FC(F)(F)/C=C/C[SiH3] < C=CC([SiH3])C(F)(F)F < FC(F)(F)CC1C[SiH2]1 < F[C@@H]1[C@@H](C[SiH3])C1(F)F
0, 1, 8, 32

---

C=C=C1C=C(O)CBCC1 < BC1CCC(=C=C)C=C1O < C=C1B[C@@H]2CCC1=C[C@H]2O
0, 9, 30

---

CCC#C[C@@H](C)[C@H](C)C=O < CC/C=C1\[C@@H](C)[C@@]1(C)C=O < CCC#CC(C)/C(C)=C\O < CC=C=C1[C@@H](C)[C@@]1(C)CO
0, 2, 6, 25

---

ClC1C=NC2=C1CC2 ≈ ClC1CN=C2CC=C21 < Cl[C@@H]1C=N[C@]23C[C@H]2[C@H]13 < ClC1CNC2=CC=C21
0, 0, 7, 34

---

CC1=CC[SiH2]OCN1C < C=N/C(C)=C\C[SiH2]OC < C=C1[CH-]C[SiH2]OC[NH+]1C
0, 15, 60

---

CC/C(Cl)=C/CCN < C=CC(Cl)CCCN < NCCCC1(Cl)CC1 < NCCC[C@@H]1C[C@@H]1Cl
0, 4, 9, 12